Calculated relative energies of isomers, kcal/mol (gas phase, no zero-point energy; best shapes found; ±0.5 kcal/mol)

CCC/C=C\C=C\OC < CC/C=C/C=C/COC < CCCC/C=C/C1CO1
0.0, 3.8, 8.2

CC1(C)CCP1O < CCC(C)(C)P=O < CC(C)CCP=O < CC(C)C/C=P/O < C=C(C)CCPO
0.0, 1.3, 1.5, 4.7, 9.3